Calculated barriers (gas phase, no zero-point energy; relative to separate molecules; closed-shell steps only; machine-learned potential)

reactant: C=C(O)/C=[N:1]\[CH2:2][OH:3]
product: C=C(O)C=[NH:1].[CH2:2]=[O:3]
bonds: broken N1–C2, O3–H4; formed N1–H4
barrier: 44.5 ± 0.5 kcal/mol

reactant: O[C:2](/C=N\C[OH:3])=[CH2:1]
product: O[C:2]1([CH3:1])C=NC[O:3]1
bonds: broken O3–H4; formed C1–H4, C2–O3
barrier: 48.0 ± 0.5 kcal/mol

reactant: OC(/C=N\[CH2:2][OH:3])=[CH2:1]
product: O/C(=C/N=[CH2:2])[CH2:1][OH:3]
bonds: broken C2–O3; formed C1–O3
barrier: 55.7 ± 0.5 kcal/mol

reactant: OC/N=C\C(=[CH2:1])[OH:2]
product: OC/N=C\C([CH3:1])=[O:2]
bonds: broken O2–H3; formed C1–H3
barrier: 60.3 ± 0.5 kcal/mol

* * *

reactant: C=[C:1]1C=C[C:2]1(CO)C(C)(C)O
product: C=[C:1]=C/C=[C:2](\CO)C(C)(C)O
bonds: broken C1–C2
barrier: 40.9 ± 0.5 kcal/mol

reactant: C=C1[CH:1]=C[C:2]1(C(C)(C)O)[CH2:3][OH:4]
product: C=C1[CH2:1]C=[C:2]1C(C)(C)O.[CH2:3]=[O:4]
bonds: broken C2–C3, O4–H5; formed C1–H5
barrier: 55.0 ± 0.5 kcal/mol

reactant: CC(C)(O)C1(C[OH:3])C(=[CH2:1])C=[CH:2]1
product: CC(C)(O)[C@@]12C[O:3][C@@H:2]1C=C2[CH3:1]
bonds: broken O3–H4; formed C1–H4, C2–O3
barrier: 65.5 ± 0.5 kcal/mol

reactant: C=C1C=CC1(CO)[C:1](C)([CH3:2])[OH:3]
product: C=C1C=CC1(CO)[C:1](C)=[O:3].[CH4:2]
bonds: broken C1–C2, O3–H4; formed C2–H4
barrier: 89.3 ± 0.4 kcal/mol

reactant: C=C1C=C[C:1]1(CO)[C:2](C)(C)[OH:3]
product: C=C1C=C[CH:1]1CO.C[C:2](C)=[O:3]
bonds: broken C1–C2, O3–H4; formed C1–H4
barrier: 89.5 ± 0.4 kcal/mol

* * *

reactant: C=C[BH2:3].O=C1N2ON(O2)[C:2]1=[O:1]
product: C=C[BH:3][O:1][CH:2]1C(=O)N2ON1O2
bonds: broken B3–H4; formed O1–B3, C2–H4
barrier: 8.0 ± 0.8 kcal/mol

* * *

reactant: O=CC1=C[CH2:4][CH:3]([O:2]C#[N:1])O1
product: C(=[NH:1])=[O:2].O=Cc1c[cH:4][cH:3]o1
bonds: broken O2–C3, C4–H5; formed N1–H5
barrier: 23.1 ± 0.7 kcal/mol

reactant: N#[C:1][O:2][CH:3]1C[CH:4]=C(C=O)[O:5]1
product: N#[C:1][CH:4](C[CH:3]=[O:2])C(C=O)=[O:5]
bonds: broken C1–O2, C3–O5; formed C1–C4
barrier: 49.0 ± 0.7 kcal/mol

reactant: N#CO[CH:1]1[CH2:2]C=C(C=O)[O:3]1
product: N#CO[CH2:1]/[CH:2]=C\C(C=O)=[O:3]
bonds: broken C1–O3, C2–H4; formed C1–H4
barrier: 78.9 ± 0.7 kcal/mol

reactant: N#COC1OC(C=[O:2])=C[CH2:1]1
product: N#COC1O/C(=C\[OH:2])C=[CH:1]1
bonds: broken C1–H3; formed O2–H3
barrier: 79.3 ± 0.7 kcal/mol

reactant: N#CO[CH:1]1CC=[C:2](C=O)[O:3]1
product: N#CO[C:1](C/C=[CH:2]/C=O)=[O:3]
bonds: broken C1–H4, C2–O3; formed C2–H4
barrier: 106.1 ± 0.8 kcal/mol

* * *

reactant: C1ONC1=[S:1].C[C:2]1(F)[O:3][S:4]1
product: C1ONC1=[S:1]=[S:4].C[C:2](F)=[O:3]
bonds: broken C2–S4, O3–S4; formed S1–S4
barrier: -6.4 ± 0.7 kcal/mol

* * *

reactant: CC[C@@H](C)[C:2]([C@@H](CC)[CH3:1])=[C:3]=O
product: CC[C@@H](C)[C@:2]1([CH:3]=O)[C@@H](CC)[CH2:1]1
bonds: broken C1–H4; formed C1–C2, C3–H4
barrier: 60.1 ± 0.4 kcal/mol

* * *

reactant: C[CH:1](C[SH:3])[Br:2]
product: C[CH:1]1C[S:3]1.[BrH:2]
bonds: broken C1–Br2, S3–H4; formed C1–S3, Br2–H4
barrier: 52.2 ± 0.4 kcal/mol

reactant: SC[CH:2]([CH3:1])[Br:3]
product: SC[CH:2]=[CH2:1].[BrH:3]
bonds: broken C1–H4, C2–Br3; formed Br3–H4
barrier: 53.2 ± 0.4 kcal/mol

reactant: C[CH:1]([Br:2])[CH2:3]S
product: C/[CH:1]=[CH:3]/S.[BrH:2]
bonds: broken C1–Br2, C3–H4; formed Br2–H4
barrier: 56.2 ± 0.4 kcal/mol

reactant: SC[CH:2]([CH3:1])[Br:3]
product: SC[CH2:2][CH2:1][Br:3]
bonds: broken C1–H4, C2–Br3; formed C1–Br3, C2–H4
barrier: 74.3 ± 0.4 kcal/mol

reactant: C[CH:1](Br)[CH2:2][SH:3]
product: C[C:1](Br)=[CH2:2].[SH2:3]
bonds: broken C1–H4, C2–S3; formed S3–H4
barrier: 77.7 ± 0.3 kcal/mol

reactant: C[CH:1](Br)[CH2:2][SH:3]
product: C[CH2:1]Br.[CH2:2]=[S:3]
bonds: broken C1–C2, S3–H4; formed C1–H4
barrier: 86.3 ± 0.3 kcal/mol

* * *

reactant: C=C[CH2:1][N:2]1[C@@H](C)CC[C@@H](Br)[O:3]1
product: C=C/[CH:1]=[N:2]/[C@@H](C)CC[C@@H](Br)[OH:3]
bonds: broken C1–H4, N2–O3; formed O3–H4
barrier: 55.3 ± 0.8 kcal/mol

reactant: C[C@H]1C[CH2:3][C@@H](Br)ON1C[CH:2]=[CH2:1]
product: C[C@H]1C[C@H:3]2[C@@H](Br)ON1C[CH2:2][CH2:1]2
bonds: broken C3–H4; formed C1–C3, C2–H4
barrier: 106.0 ± 0.8 kcal/mol

* * *

reactant: SC/C(C[NH2:2])=N/[CH3:1]
product: SC[C-](C[NH3+:2])N=[CH2:1]
bonds: broken C1–H3; formed N2–H3
barrier: 49.5 ± 0.5 kcal/mol

reactant: C/[N:1]=C(\CN)[CH2:2]S
product: C[NH:1]/C(CN)=[CH:2]\S
bonds: broken C2–H3; formed N1–H3
barrier: 63.1 ± 0.5 kcal/mol

reactant: C/N=[C:1](/CS)[CH2:2][NH2:3]
product: C/N=[CH:1]\CS.[CH2:2]=[NH:3]
bonds: broken C1–C2, N3–H4; formed C1–H4
barrier: 82.9 ± 2.1 kcal/mol

* * *

reactant: CP1=[CH:1][C:2]=1[SiH3].Cl/[CH:4]=C/C=[CH2:3]
product: CP1[C@H:1]2[C@:2]1([SiH3])[C@@H:4](Cl)C=C[CH2:3]2
bonds: formed C1–C3, C2–C4
barrier: 14.5 ± 0.7 kcal/mol

reactant: CP1=[CH:1][C:2]=1[SiH3].Cl/[CH:4]=C/C=[CH2:3]
product: CP1[C@@H:1]2[C@@:2]1([SiH3])[CH2:3]C=C[C@@H:4]2Cl
bonds: formed C1–C4, C2–C3
barrier: 22.1 ± 0.7 kcal/mol

reactant: CP1=CC=1[SiH3:1].Cl/[CH:3]=C/C=[CH2:2]
product: CP1=CC=1[SiH2:1][CH2:2]/C=C\[CH2:3]Cl
bonds: broken Si1–H4; formed Si1–C2, H4–C3
barrier: 33.9 ± 0.7 kcal/mol

* * *

reactant: CN(C)/C(=C/[NH2:1])[CH2:2][NH2:3]
product: CN(C)C(C=[NH:1])=[CH2:2].[NH3:3]
bonds: broken N1–H4, C2–N3; formed N3–H4
barrier: 41.2 ± 0.6 kcal/mol

reactant: CN(C)/[C:1](=C/[NH2:2])[CH2:3]N
product: CN(C)[C:1]C=[NH:2].N[CH3:3]
bonds: broken C1–C3, N2–H4; formed C3–H4
barrier: 89.4 ± 0.6 kcal/mol

* * *

reactant: C#C[CH:1](C#[CH:2])[C:3](C)=[NH:4]
product: C#C[CH:1]=C=[CH2:2].C[C:3]#[N:4]
bonds: broken C1–C3, N4–H5; formed C2–H5
barrier: 38.4 ± 0.6 kcal/mol

reactant: C#C[CH:1](C#C)C(C)=[NH:2]
product: C#C[C:1](C#C)=C(C)[NH2:2]
bonds: broken C1–H3; formed N2–H3
barrier: 54.5 ± 0.6 kcal/mol

reactant: C#C[CH:1](C(C)=[NH:4])[C:2]#[CH:3]
product: C#C[c:1]1c(C)[nH:4][cH:3][cH:2]1
bonds: broken C1–H5; formed C2–H5, C3–N4
barrier: 63.0 ± 0.6 kcal/mol